[4+2] cycloaddition, calculated barrier and reaction energy (electronic energies, gas phase; relative to separate molecules; machine-learned potential, ±4 kJ/mol)

barrier, reaction energy in kJ/mol
- C=CP(F)C=O.Cc1ccns1 → C[C@@]12C=CN(C[C@@H]1P(F)C=O)S2: 177, +52
- C=CP(F)C=O.Cc1ccns1 → C[C@@]12C=CN(C[C@H]1P(F)C=O)S2: 167, +41
- C=CP(F)C=O.Cc1ccns1 → C[C@@]12C=CN(S1)[C@H](P(F)C=O)C2: 168, +49
- C=C=C(Br)C#N.O=C1CNNS1 → C=C1OC2(CNNS2)N=C=C1Br: 158, +94
- CC#C/C=C/O.O=c1ocns1 → CC1=C=C[C@@H](O)O[C@@]12OC=NS2: 163, +86
- N=NC1=NC1=O.O=C=C1N=N1 → N=NC12C(=O)N1C(=O)C1=NN12: 53, -108
- CC#C/C=C/O.O=c1ocns1 → CC1=C=C[C@@H](O)N2SC(=O)O[C@H]12: 137, +30
- C#C/N=C(/C)F.C=CB1OC1N → C[C@@]1(F)N=C=CC[C@H]1B1O[C@@H]1N: 93, -79
- CON1CC1=O.O=C1C/C1=C/Cl → CON1C[C@@]12OC1=C(C1)[C@H](Cl)O2: 125, -3
- C1SC2=C1ON2.C=C1OSC(=S)C1=C → S=c1soc2c1C[C@@]13CS[C@]1(C2)NO3: 5, -423
- C/C=C1\OP1C.N=C1C=NC=N1 → C[C@@H]1N2C=N[C@@H](C2=N)[C@]12OP2C: 97, -67
- C/C=C1\OP1C.N=C1C=NC=N1 → C[C@@H]1[C@H]2N=CN(C2=N)[C@]12OP2C: 82, -75